Loss of methanol, calculated (electronic energies, gas phase; closed-shell steps only; machine-learned potential)

barrier in kJ/mol
CO[C@@](O)(F)[C@H]1CCO1 → CO.O=C(F)C1CCO1: 181 ± 3
CO[C@@]1(O)C[C@H]1CN=O → CO.O=NCC1CC1=O: 217 ± 3
COC(CN)NC(=O)O → CO.NC/C=N/C(=O)O: 227 ± 3
COCCC=[NH2+] → C1=[NH+]CC1.CO: 304 ± 2
COCC=[NH2+] → C1=[NH+]C1.CO: 331 ± 1
C/C=C(/C)OC(F)COC → C=C(F)O/C(C)=C\C.CO: 338 ± 3